Computed reactions, easiest found (gas phase, no zero-point energy; products apart; closed-shell steps only)

**C#CC[C@H]1CC[C@@H](CC)C1**

| product | reaction energy (kcal/mol) | barrier (kcal/mol) | kind |
|---|---|---|---|
| C=C=C.CCC1CC=CC1 | 22.9 ± 0.4 | 61.0 ± 0.4 |  |
| C=C1C[C@@H]2C[C@H](CC)[C@H]1C2 | -26.6 ± 0.4 | 84.4 ± 2.0 |  |
| C#C/C=C/CC(CC)CC | 14.4 ± 0.4 | 100.4 ± 0.5 |  |
| C=C1C[C@]12CC[C@@H](CC)C2 | 4.5 ± 0.4 | 101.4 ± 0.4 |  |